Isomers, calculated energies in kJ/mol (gas phase, no zero-point energy; best shapes found; from a machine-learned potential, ±3 kJ/mol)

isomer,energy
CN(C)CCP(C)(C)=O,0
CN(C)OCCP(C)C,285
CP(C)CC[N+](C)(C)[O-],326
CP(C)C[CH-][N+](C)(C)O,483

---

isomer,energy
C=C1CC=C(F)SC1,0
C=C1CS/C(=C\F)C1,9
C=C1CC(C(F)=S)C1,65

---

isomer,energy
CN[C@]1(C)OCO[C@H]1C,0
C=C(NC)C(C)OCO,42
C/N=C(/C)C(C)OCO,51
C[NH2+]C1(C)OCO[C-]1C,291

---

isomer,energy
CNC(=O)C(C)(N)N,0
CN[C@]1(O)N[C@]1(C)N,159
CNC1(O)CC1(N)N,170